Loss of ethane, calculated barrier (gas phase, electronic energies; closed-shell steps only; ±0.6 kcal/mol)

barrier in kcal/mol
CCP(O)/C(C)=C(/C)N → CC.CC(=N)/C(C)=P/O: 55.1
CCC1(N)C=C(NC)CO1 → CC.CNc1coc(N)c1: 74.0
CCC(C)(N)SC(C)C → CC.CC(=N)SC(C)C: 100.0
C=NCCC(C)(N)CC → C=NCCC(C)=N.CC: 100.3
C#CC(=C)NC(S)CC → C#CC(=C)/N=C/S.CC: 104.5
CCC(C)(CO)NCN → C/C(CO)=N/CN.CC: 104.7